[R]C1CO1 with fluoride: calculated barriers against R (gas phase, electronic energies; relative to the pair in contact; products in contact; lowest routes found; machine-learned potential)

R = 4-chlorophenyl: Clc1ccc(C2CO2)cc1.[F-] → F.[O-]/C=C/c1ccc(Cl)cc1

R,barrier / kcal/mol,reaction energy / kcal/mol
formyl,33.4 ± 2.1,-48.0 ± 0.5
cyclobutyl,47.5 ± 2.1,-27.9 ± 0.6
4-cyanophenyl,41.3 ± 2.2,-47.7 ± 0.8
4-chlorophenyl,41.3 ± 2.1,-44.6 ± 0.8
chloro,44.2 ± 0.4,-30.3 ± 0.3
H,41.8 ± 2.0,-37.8 ± 0.3